Isomers, calculated energies in kcal/mol (electronic energies, gas phase; best shapes found; machine-learned potential, ±0.7 kcal/mol)

| isomer | energy |
|---|---|
| CC(=O)/C(=C\N)C(C)(C)Cl | 0 |
| C/C(=C\C=N)OC(C)(C)Cl | 20 |
| CC(=C=CN)OC(C)(C)Cl | 37 |